Isomers by computed energy, kcal/mol (gas phase, no zero-point energy; best shapes found; ±0.7 kcal/mol)

CC/C(C)=C(O)/C(C)=N/C < CC/C(C)=C(C)\C(C)=N\O < CC1=CC(C)(N(C)O)CC1 < CCC(C)=C=C(C)N(C)O
0.0, 23.9, 25.5, 52.9